Easiest calculated reactions found for CC(=O)CF, by partner (gas phase, electronic energies; reactants and products apart; from a machine-learned potential, ±0.6 kcal/mol)

| partner | products | barrier (kcal/mol) | reaction energy (kcal/mol) |
|---|---|---|---|
| dimethylborane | CB(C)OC(C)CF | 3.4 | -54.0 |
| formonitrile oxide | CC1(CF)OC=NO1 | 15.2 | -35.2 |
| 1,3-butadiene | CC1(CF)CC=CCO1 | 27.5 | -22.4 |
| aniline | CC(O)(CF)Nc1ccccc1 | 29.7 | -10.9 |
| ammonia | CC(N)(O)CF | 29.9 | -11.2 |
| ethanol | CC(O)CF.CC=O | 30.0 | -0.7 |
| 2-methoxybutadiene | COC1=CCC(C)(CF)OC1 | 31.9 | -21.2 |
| isoprene | C=CC(C)(C)OC(=C)CF | 39.0 | 2.5 |